Calculated relative energies of isomers, kcal/mol (electronic energies, gas phase; best shapes found)

C/C=N/C(CCN)=N/C < CCN1NCC/C1=N\C < CC[NH+]1NCC=C1[N-]C
0.0, 9.1 ± 0.6, 50.5 ± 0.7

N#CNC(=O)F < N#CC(=O)NF < N#CC1(F)NO1
0.0, 60.7 ± 0.4, 68.4 ± 0.4

O=C(O)C(S)CO < OCC(S)=C(O)O < OC1(O)OCC1S
0.0, 21.0 ± 0.5, 23.3 ± 0.5

S=C=C1N[C]C1=S < [S+]#CC1=C=C([S-])N1 < S=C=C1NC2=C1S2
0.0, 16.1 ± 2.1, 33.0 ± 0.5

N=C(F)COC(N)=O < COC(=O)/C(F)=N/N < NNC1(F)COC1=O < O=C1NNC1(F)CO < NNC1(C(=O)F)CO1 < NN1[C@]2(F)CO[C@]12O
0.0, 37.6 ± 0.6, 46.3 ± 0.6, 50.3 ± 0.6, 56.9 ± 0.6, 91.6 ± 0.6

CCC(=O)C(=O)N(C)PC < C=CC(O)C(=O)N(C)PC < CPN(C)C(=O)[C@@H]1O[C@H]1C < C[C@@H]1O[C@H]1[C@@]1(O)N(C)P1C < CPN(C)/C(O)=C1\OC1C
0.0, 12.3 ± 0.7, 23.4 ± 0.7, 48.3 ± 0.7, 58.4 ± 0.7

CC1CC(=O)C1=N < C[C@@H]1C[C@]1(O)C#N < N=C1C[C@@H]2C[C@]12O < C=CCC(O)=C=N < C=CCC1(O)C=N1
0.0, 0.4 ± 0.5, 20.4 ± 0.5, 25.2 ± 0.5, 31.1 ± 0.5

CS[C@@H]1SC[C@@H](SC)[C@H]1C < CS/C=C(/C)C(SC)SC < CS/C=C(\C)C(CS)SC
0.0, 16.4 ± 0.7, 16.8 ± 0.7

CC1=[O+]CC(OC(C)(C)C)O1 < CC(=O)OC1C[O+]1C(C)(C)C < CC(=O)/[O+]=C\COCC(C)C < C=C(O)OC1C[O+]1C(C)(C)C
0.0, 28.9 ± 0.5, 40.4 ± 0.5, 56.9 ± 0.5

O=C=NC/C=C/C1CO1 < N#CO/C=C/CCC=O < C=C/C(=C/CO)OC#N < C=C[C@@H](OC#N)[C@@H]1CO1
0.0, 5.0 ± 0.6, 13.2 ± 0.6, 25.8 ± 0.6